Calculated reactions and barriers (electronic energies, gas phase; products apart; closed-shell steps only; from a machine-learned potential)

BrC/C=C/c1ccc([NH2:2])[cH:1]c1>>BrC/C=C/C1=C[CH2:1]C(=[NH:2])C=C1
broken N2–H3; formed C1–H3
energy change 113 ± 3 kJ/mol, Ea = 338 ± 3 kJ/mol

* * *

FC(F)(F)O/[CH:1]=C\[CH2:2][Br:3]>>FC(F)(F)O[CH:1](C=[CH2:2])[Br:3]
broken C2–Br3; formed C1–Br3
energy change 12 ± 3 kJ/mol, Ea = 195 ± 9 kJ/mol

F[C:3](F)([O:2]/[CH:1]=C\CBr)[F:4]>>BrC/C=[CH:1]\[F:4].F[C:3](F)=[O:2]
broken C1–O2, C3–F4; formed C1–F4
energy change 48 ± 3 kJ/mol, Ea = 312 ± 3 kJ/mol

FC(F)(F)O/[CH:1]=[CH:2]\C[Br:3]>>FC(F)(F)O[CH2:1][C-:2]1C[Br+:3]1
broken C2–H4; formed C1–H4, C2–Br3
energy change 282 ± 3 kJ/mol, Ea = 315 ± 3 kJ/mol

F[C:4](F)(F)[O:3]/C=C\[CH2:1][Br:2]>>C(C=[O:3])=[CH2:1].F[C:4](F)(F)[Br:2]
broken C1–Br2, O3–C4; formed Br2–C4
energy change 90 ± 3 kJ/mol, Ea = 386 ± 3 kJ/mol

* * *

F/[CH:1]=C\[CH2:2][Br:3]>>F[CH:1](C=[CH2:2])[Br:3]
broken C2–Br3; formed C1–Br3
energy change 5 ± 1 kJ/mol, Ea = 200 ± 8 kJ/mol

BrC/[CH:2]=[CH:1]\[F:3]>>BrC[C:2](=[CH2:1])[F:3]
broken C1–F3, C2–H4; formed C1–H4, C2–F3
energy change -7 ± 1 kJ/mol, Ea = 474 ± 2 kJ/mol

* * *

CO/[CH:1]=C\[CH2:2][Br:3]>>CO[CH:1](C=[CH2:2])[Br:3]
broken C2–Br3; formed C1–Br3
energy change 0 ± 2 kJ/mol, Ea = 143 ± 2 kJ/mol

C(=C/[O:3][CH3:4])/[CH2:1][Br:2]>>C(C=[O:3])=[CH2:1].[Br:2][CH3:4]
broken C1–Br2, O3–C4; formed Br2–C4
energy change 17 ± 2 kJ/mol, Ea = 291 ± 2 kJ/mol

BrC/[CH:1]=C\[O:2][CH3:3]>>BrC[CH:1](C=[O:2])[CH3:3]
broken O2–C3; formed C1–C3
energy change -81 ± 2 kJ/mol, Ea = 325 ± 2 kJ/mol

* * *

BrC/[CH:1]=C/C=[CH2:2]>>BrC[CH:1]1C=C[CH2:2]1
formed C1–C2
energy change 46 ± 2 kJ/mol, Ea = 190 ± 2 kJ/mol

C=C/[CH:1]=[CH:2]/[CH2:3][Br:4]>>C=C[C@@H:1]1[C@@H:2]([Br:4])[CH2:3]1
broken C3–Br4; formed C1–C3, C2–Br4
energy change 49 ± 2 kJ/mol, Ea = 221 ± 9 kJ/mol

C=C/[CH:1]=C/[CH2:2][Br:3]>>C=C[CH:1](C=[CH2:2])[Br:3]
broken C2–Br3; formed C1–Br3
energy change 21 ± 2 kJ/mol, Ea = 225 ± 9 kJ/mol

C=C/C=[CH:1]/[CH2:2][Br:3]>>C=CC=[C:1]=[CH2:2].[BrH:3]
broken C1–H4, C2–Br3; formed Br3–H4
energy change 136 ± 2 kJ/mol, Ea = 228 ± 9 kJ/mol

Br[CH2:1]/C=C/C=[CH2:2]>>Br/[CH:1]=C/C=C\[CH3:2]
broken C1–H3; formed C2–H3
energy change 4 ± 2 kJ/mol, Ea = 308 ± 2 kJ/mol

Br[CH2:1]/C=C/C=[CH2:2]>>Br/[CH:1]=C\C=C/[CH3:2]
broken C1–H3; formed C2–H3
energy change 3 ± 2 kJ/mol, Ea = 312 ± 2 kJ/mol

* * *

BrC/[CH:1]=C/[O:2][c:3]1ccccc1>>BrC[CH:1](C=[O:2])[c:3]1ccccc1
broken O2–C3; formed C1–C3
energy change -60 ± 3 kJ/mol, Ea = 314 ± 3 kJ/mol

BrC/[CH:2]=[CH:1]/[O:3]c1ccccc1>>BrC[C:2]#[CH:1].c1ccc([OH:3])cc1
broken C1–O3, C2–H4; formed O3–H4
energy change 129 ± 3 kJ/mol, Ea = 335 ± 3 kJ/mol

* * *

BrC/C=C/[CH:1]1O[CH2:2]1>>BrC/C=C/[CH-:1][O+]=[CH2:2]
broken C1–C2
energy change 154 ± 2 kJ/mol, Ea = 230 ± 2 kJ/mol

C(=C\[CH:3]1CO1)/[CH2:1][Br:2]>>C(/C=[C:3]1\CO1)=[CH2:1].[BrH:2]
broken C1–Br2, C3–H4; formed Br2–H4
energy change 106 ± 2 kJ/mol, Ea = 254 ± 2 kJ/mol

BrC/[CH:1]=C/[CH:2]1[CH2:3][O:4]1>>BrC[CH2:1]/C=[CH:2]\[CH:3]=[O:4]
broken C2–O4, C3–H5; formed C1–H5
energy change -92 ± 2 kJ/mol, Ea = 260 ± 9 kJ/mol

Br[CH2:1]/C=C/[CH:2]1C[O:3]1>>Br/[CH:1]=C\C=[CH:2]/C[OH:3]
broken C1–H4, C2–O3; formed O3–H4
energy change -44 ± 2 kJ/mol, Ea = 298 ± 3 kJ/mol

BrC/C=[CH:1]/[CH:2]1C[O:3]1>>BrCC=[C:1]=[CH:2]C[OH:3]
broken C1–H4, C2–O3; formed O3–H4
energy change 7 ± 2 kJ/mol, Ea = 306 ± 2 kJ/mol

* * *

CP(C)/[CH:1]=C/[CH2:2][Br:3]>>CP(C)[CH:1](C=[CH2:2])[Br:3]
broken C2–Br3; formed C1–Br3
energy change 3 ± 2 kJ/mol, Ea = 154 ± 2 kJ/mol

CP(C)/[CH:1]=[CH:2]/[CH2:3][Br:4]>>CP(C)[C@@H:1]1[C@@H:2]([Br:4])[CH2:3]1
broken C3–Br4; formed C1–C3, C2–Br4
energy change 31 ± 2 kJ/mol, Ea = 248 ± 9 kJ/mol

C[P:2](/C=C/[CH2:1]Br)[CH3:3]>>C/[P:2]=C/C=[CH:1]/Br.[CH4:3]
broken C1–H4, P2–C3; formed C3–H4
energy change 96 ± 2 kJ/mol, Ea = 385 ± 2 kJ/mol